Calculated reactions, lowest barriers found (gas phase, no zero-point energy; relative to separate molecules; products apart, ions in contact; closed-shell steps only; from a machine-learned potential)

C=C1COCC(C)(C(=O)Br)C1
- C=C1COC/C(C)=C(/Br)OC1: ΔE = 141 ± 3 kJ/mol, activation energy 229 ± 3 kJ/mol
- Br.C=C1C=C(C)COC1.[C-]#[O+]: ΔE = 108 ± 4 kJ/mol, activation energy 230 ± 4 kJ/mol
- C=C(C)CC(C)(C=O)C(=O)Br: ΔE = 10 ± 3 kJ/mol, activation energy 255 ± 3 kJ/mol
- C[C@]12C=C(COC1)C[C@]2(O)Br: ΔE = 211 ± 3 kJ/mol, activation energy 393 ± 4 kJ/mol
- C=C1C[OH+][CH-]C(C)(C(=O)Br)C1: ΔE = 310 ± 3 kJ/mol, activation energy 399 ± 3 kJ/mol
- C[C@@]12COC[C@@](C(=O)Br)(C1)C2: ΔE = 22 ± 3 kJ/mol, activation energy 418 ± 3 kJ/mol


C/C(O)=C(\O)P
- CC(=O)C(O)=P.[H][H]: ΔE = 65 ± 2 kJ/mol, activation energy 207 ± 2 kJ/mol
- CC(O)=C=P.O: ΔE = 86 ± 2 kJ/mol, activation energy 235 ± 2 kJ/mol
- C=C(O)C(O)=P.[H][H]: ΔE = 132 ± 2 kJ/mol, activation energy 307 ± 2 kJ/mol
- C.O=C=C(O)P: ΔE = 105 ± 2 kJ/mol, activation energy 389 ± 2 kJ/mol


C=CC(P)CBr.CC1CC=C1F
- CC1=C(F)[C@H](CC[C@H](P)CBr)C1: ΔE = -114 ± 4 kJ/mol, activation energy 141 ± 4 kJ/mol
- CC1=C(F)[C@H]([C@@H](C)[C@@H](P)CBr)C1: ΔE = -111 ± 4 kJ/mol, activation energy 147 ± 4 kJ/mol
- C[C@H]1C[C@@H](C/C=C(/P)CBr)[C@@H]1F: ΔE = -130 ± 4 kJ/mol, activation energy 159 ± 4 kJ/mol
- C[C@H]1C=C[C@@]1(F)[C@@H](C)[C@@H](P)CBr: ΔE = -102 ± 4 kJ/mol, activation energy 188 ± 4 kJ/mol
- C=C[C@H](P)[C@@H](Br)[C@@]1(F)CC[C@H]1C: ΔE = -117 ± 4 kJ/mol, activation energy 368 ± 4 kJ/mol


CC1=NOC(=N)CC1
- C/C(CCC#N)=N/O: ΔE = -4 ± 2 kJ/mol, activation energy 244 ± 2 kJ/mol
- CC1=CCC(=[NH2+])O[N-]1: ΔE = 133 ± 2 kJ/mol, activation energy 310 ± 2 kJ/mol
- C/N=C1\CCC(=N)O1: ΔE = -112 ± 2 kJ/mol, activation energy 312 ± 2 kJ/mol
- CC(CCC#N)N=O: ΔE = 74 ± 2 kJ/mol, activation energy 335 ± 3 kJ/mol
- C/C(CC=C=N)=N/O: ΔE = 111 ± 2 kJ/mol, activation energy 336 ± 3 kJ/mol
- C=C(C)N=O.C=C=N: ΔE = 265 ± 2 kJ/mol, activation energy 340 ± 2 kJ/mol
- CC/C(C)=N\OC#N: ΔE = 81 ± 2 kJ/mol, activation energy 453 ± 2 kJ/mol


C=C(F)/C(C)=C/SC
- CSC1CC(F)=C1C: ΔE = 40 ± 2 kJ/mol, activation energy 168 ± 2 kJ/mol
- CS[C]/C(C)=C(\C)F: ΔE = 149 ± 2 kJ/mol, activation energy 243 ± 2 kJ/mol
- C.C=C(F)C(=C)C=S: ΔE = 94 ± 2 kJ/mol, activation energy 298 ± 9 kJ/mol
- C/C(F)=C(\C)C1CS1: ΔE = -6 ± 2 kJ/mol, activation energy 375 ± 2 kJ/mol


COC1CCP1.FC1=CCC=C1
- CO[C@H]1CCP1[C@@H]1CCC=C1F: ΔE = -96 ± 4 kJ/mol, activation energy 127 ± 4 kJ/mol
- CO[C@H]1CCP1[C@@H]1C=C(F)CC1: ΔE = -101 ± 4 kJ/mol, activation energy 141 ± 4 kJ/mol
- CO[C@H]1CCP1[C@H]1C=C(F)CC1: ΔE = -97 ± 4 kJ/mol, activation energy 142 ± 4 kJ/mol
- FC1=CCC[C@H]1CO[C@H]1CCP1: ΔE = -92 ± 4 kJ/mol, activation energy 215 ± 9 kJ/mol
- CO[C@H]1PC[C@H]1[C@@H]1CCC=C1F: ΔE = -89 ± 4 kJ/mol, activation energy 224 ± 4 kJ/mol


C#CC(S)PO.C/N=N/OOC
- C=NN(/C=C/C(S)PO)OOC: ΔE = -62 ± 4 kJ/mol, activation energy 171 ± 4 kJ/mol


CC/C=C1\NCC(C)O1
- C=CCNC(=O)CCC: ΔE = -52 ± 3 kJ/mol, activation energy 207 ± 3 kJ/mol
- CCCC1=NCC(C)O1: ΔE = -63 ± 3 kJ/mol, activation energy 263 ± 3 kJ/mol
- C.C=CC1=NCC(C)O1: ΔE = 22 ± 3 kJ/mol, activation energy 272 ± 3 kJ/mol
- CCC=C=NCC(C)O: ΔE = 71 ± 3 kJ/mol, activation energy 324 ± 3 kJ/mol


O=C[SiH3].S=C=C=CCl
- O=CC(=C=S)C([SiH3])Cl: ΔE = -204 ± 2 kJ/mol, activation energy 113 ± 9 kJ/mol
- OC([SiH3])C(=S)C#CCl: ΔE = -80 ± 2 kJ/mol, activation energy 123 ± 2 kJ/mol
- O=C[SiH2]SC#CCCl: ΔE = -176 ± 2 kJ/mol, activation energy 135 ± 2 kJ/mol


CCC(O)C=O.Cc1c[nH]c(=O)nn1
- CC[C@H](C=O)O[C@@]1(O)N=NC(C)=CN1: ΔE = 1 ± 4 kJ/mol, activation energy 158 ± 4 kJ/mol
- CCCO.Cc1cnc(OC=O)nn1: ΔE = -13 ± 4 kJ/mol, activation energy 267 ± 4 kJ/mol


CCCC([O-])(F)OC
- CCCC(=O)[O-].CF: ΔE = -52 ± 2 kJ/mol, activation energy 247 ± 2 kJ/mol
- [CH2-]OC(O)(F)CCC: ΔE = 223 ± 2 kJ/mol, activation energy 263 ± 2 kJ/mol
- C.COC/C=C(/[O-])F: ΔE = 76 ± 2 kJ/mol, activation energy 359 ± 2 kJ/mol


CN(N)[PH]#[N+][S-]
- CN([NH-])[PH]#[N+]S: ΔE = 21 ± 9 kJ/mol, activation energy 70 ± 9 kJ/mol
- CN1[NH2+]S[N-]P1: ΔE = 45 ± 9 kJ/mol, activation energy 71 ± 9 kJ/mol
- NN1C[SH]=NP1: ΔE = -5 ± 9 kJ/mol, activation energy 75 ± 9 kJ/mol
- CN(N)/P=N/S: ΔE = -102 ± 9 kJ/mol, activation energy 93 ± 9 kJ/mol
- CN(N)/P=[NH+]\[S-]: ΔE = -65 ± 9 kJ/mol, activation energy 113 ± 9 kJ/mol
- CN(N)/P=[NH+]/[S-]: ΔE = -61 ± 9 kJ/mol, activation energy 144 ± 9 kJ/mol